Calculated reaction energies (electronic energies, gas phase; relative to separate molecules; products apart, ions in contact; closed-shell steps only; machine-learned potential, ±3 kJ/mol)

reaction, reaction energy (kJ/mol)
C=CC=C.COC(=O)C(C)Cl >> C=CC(C)O/C(OC)=C(/C)Cl  52
C=CC=C.COC(=O)C(C)Cl >> C=C=CC[C@](O)(OC)[C@@H](C)Cl  60
C=CC=C.COC(=O)C(C)Cl >> C=C[C@H](C)COC(=O)[C@H](C)Cl  -98
C=CC=C.COC(=O)C(C)Cl >> C=CC1CC1.CC(Cl)C(=O)O  -5
C=CC=C.COC(=O)C(C)Cl >> C=CCCCC(Cl)C(=O)OC  -79
[C-]#[N+]COC(C)=O >> CC(=O)OCC#N  -84
[C-]#[N+]COC(C)=O >> C=N[C]OC(C)=O  130
[C-]#[N+]COC(C)=O >> CC(=O)OC1C=N1  71
[C-]#[N+]COC(C)=O >> C=O.CC(=O)C#N  61
C=C/C=C\OC.CC(Cl)CCO >> C/C=C/[C@H](OC)OCC[C@@H](C)Cl  -70
BO.CC(Cl)c1ccco1 >> C[C@H](Cl)[C@]1(BO)CC=CO1  -64
BO.CC(Cl)c1ccco1 >> C[C@H](Cl)[C@]1(BO)C=CCO1  -45
BO.CC(Cl)c1ccco1 >> C[C@H](Cl)[C@@]1(BO)C=CCO1  -58
BO.CC(Cl)c1ccco1 >> BO[C@]1([C@@H](C)Cl)CC=CO1  -8
BO.CC(Cl)c1ccco1 >> BO[C@H]1C=C[C@H]([C@@H](C)Cl)O1  -2
BO.CC(Cl)c1ccco1 >> BO[C@]1([C@H](C)Cl)C=CCO1  -1
FCSN=S.N=C=C1CN1 >> N#CC1(N(S)SCF)CN1  -259
FCSN=S.N=C=C1CN1 >> N=C1CSN(SCF)C1=N  -371
CC(=O)/[O+]=C/C[Si](C)(C)C >> C=CO/C(C)=[O+]/[Si](C)(C)C  -77
CC(=O)/[O+]=C/C[Si](C)(C)C >> CC(=O)/[O+]=C(/C)[Si](C)(C)C  41
CC(=O)/[O+]=C/C[Si](C)(C)C >> C=C=O.CC#[O+].C[SiH](C)C  224
CC(=O)/[O+]=C/C[Si](C)(C)C >> CC(=O)[OH+]/C=C\[Si](C)(C)C  126
CC(Cl)C1CCC1 >> C=CC1CCC1.Cl  94
CC(Cl)C1CCC1 >> CC=C1CCC1.Cl  89
CC(Cl)C1CCC1 >> C=C.C=CC(C)Cl  102
CC(Cl)C1CCC1 >> CC/C=C/C(C)Cl  -15
CC(Cl)C1CCC1 >> C=CC(Cl)CCC  -6
C[C@]12N[C@H]1S[C@@H]2N >> C/C(=C\N)NC=S  -95
C[C@]12N[C@H]1S[C@@H]2N >> C[C@]1(C=N)N[C@H]1S  -6
C[C@]12N[C@H]1S[C@@H]2N >> C[C@@]1(C=S)N[C@H]1N  -15
C[C@]12N[C@H]1S[C@@H]2N >> C[C@@]1([C@@H](N)S)C=N1  46
C[C@]12N[C@H]1S[C@@H]2N >> C=C1[C@@H](N)S[C@@H]1N  -41